Computed activation energies (electronic energies, gas phase; ±1.8 kJ/mol)

Reactions of O=S([O-])CCF
1. O=S1CCO1.[F-]; Ea = 157 kJ/mol
2. [O-]/S(O)=C/CF; Ea = 189 kJ/mol
3. [O-]/S(O)=C\CF; Ea = 189 kJ/mol
4. C=CS(=O)[O-].F; Ea = 196 kJ/mol
5. C=CF.[O-]SO; Ea = 201 kJ/mol